Isomers, calculated energies in kJ/mol (gas phase, no zero-point energy; best shapes found)

isomer,energy
CC1=CC(N=O)CN1,0
CC1(N=O)C=CCN1,7 ± 2
CC1=CC([NH+]=O)C[N-]1,93 ± 9

---

isomer,energy
C=C(N)C(=O)C=O,0
CC(=N)C(=O)C=O,5 ± 2
N=C1CC(O)C1=O,56 ± 2
NC1=C(C=O)OC1,103 ± 2
N=C1CC1(O)C=O,122 ± 2